Calculated relative energies of isomers, kcal/mol (electronic energies, gas phase; best shapes found; from a machine-learned potential, ±0.6 kcal/mol)

C=C(C)C#C/C(=C\C)N=O  0.0
C=CC(=C=CC(=C)C)N=O  5.8
CC1=C=C2ON=C2C(C)C1  20.8

N#C[C@@]12CC=C[C@@H](C1)OC2  0.0
C=CC(C=O)CC(=C)C#N  17.4
C=C/C=C\OCC(=C)C#N  33.0

CC(/C=[NH+]\[O-])=C(/C)CO  0.0
C/C(CO)=C(/C)CN=O  7.3
C/C(=C/O)C1(C)CN1O  9.0
C[C@@H](CN=O)[C@@]1(C)CO1  15.6

C[C@@H](N)[C@@H](N)[C@@H](C)Cl  0.0
C[C-](Cl)[C@H]([NH3+])[C@@H](C)N  64.7
C[C-](N)[C@@H]([NH3+])[C@@H](C)Cl  69.4